Calculated reactions, lowest barriers found (gas phase, electronic energies; products apart; closed-shell steps only; ±0.6 kcal/mol)

reaction, barrier, reaction energy (kcal/mol)
C/C=C(/[SiH2]OC)SC>>C.C=CC(=S)[SiH2]OC,69,20
C/C=C(/[SiH2]OC)SC>>CC=C=[SiH]OC.CS,85,54